[R]CNOC(C)=O (loss of ketene): computed barriers against R (gas phase, electronic energies; products apart; closed-shell steps only; lowest routes found; machine-learned potential, ±0.6 kcal/mol)

R = methoxy: COCNOC(C)=O → C=C=O.COCNO

barrier, reaction energy (kcal/mol)
- methoxy  76.9  +37.5
- carboxymethyl  80.0  +39.2
- difluoromethyl  78.5  +37.6
- 2-oxopropyl  78.6  +38.0
- allyl  80.1  +39.8
- vinyl  81.0  +40.0
- ethyl  80.2  +39.7